Lowest calculated barriers found (gas phase, no zero-point energy; reactants and products apart; closed-shell steps only; machine-learned potential)

# C=C(C)C(C)C(N)=O
  C=C(C)C(C)C(=N)O   activation energy 194 ± 2 kJ/mol, ΔE 50 ± 2 kJ/mol  ([1,3] hydrogen shift)
  CC=C(C)C.N=C=O   activation energy 231 ± 2 kJ/mol, ΔE 68 ± 2 kJ/mol  (loss of isocyanic acid)
  C=C1C[C@@](N)(O)[C@@H]1C   activation energy 291 ± 2 kJ/mol, ΔE 127 ± 2 kJ/mol
  C=C(C)/C(C)=C(\N)O   activation energy 297 ± 2 kJ/mol, ΔE 94 ± 2 kJ/mol  ([1,3] hydrogen shift)
  C#CC.C/C=C(/N)O   activation energy 341 ± 2 kJ/mol, ΔE 255 ± 2 kJ/mol
  C[C@@H]1CNC(=O)[C@H]1C   activation energy 354 ± 2 kJ/mol, ΔE -51 ± 2 kJ/mol
  C=C(C)CC.N=C=O   activation energy 359 ± 2 kJ/mol, ΔE 72 ± 2 kJ/mol  (loss of isocyanic acid)
  C=C1CO[C@@H](N)[C@H]1C   activation energy 389 ± 2 kJ/mol, ΔE 89 ± 2 kJ/mol

# BC/C=C(/C)F.N=CNC#CO
  BCCC(C)(F)OC#CNC=N   activation energy 175 ± 4 kJ/mol, ΔE -95 ± 4 kJ/mol  (addition)

# CC(F)(Br)N=O.CC[SiH2]CCl
  CC[Si@@H](CCl)ON[C@](C)(F)Br   activation energy 130 ± 3 kJ/mol, ΔE -262 ± 3 kJ/mol  (addition)
  CC(F)Br.CC[SiH](CCl)N=O   activation energy 216 ± 3 kJ/mol, ΔE -23 ± 9 kJ/mol

# C#CN(C)N=C.CC(=S)OCS
  C#CN(C)NCSC(=C)OCS   activation energy 151 ± 4 kJ/mol, ΔE 27 ± 4 kJ/mol  (addition)

# N/N=C/[SiH3]
  NNC=[SiH2]   activation energy 243 ± 1 kJ/mol, ΔE 105 ± 1 kJ/mol  ([1,3] hydrogen shift)
  N.N#C[SiH3]   activation energy 249 ± 1 kJ/mol, ΔE -114 ± 1 kJ/mol  (loss of ammonia)
  N=NC[SiH3]   activation energy 283 ± 1 kJ/mol, ΔE 15 ± 1 kJ/mol  ([1,3] hydrogen shift)

# N[Si@@H]1C[C@H]([SiH3])CCN1
  C=CC([SiH3])C[SiH](N)N   activation energy 315 ± 2 kJ/mol, ΔE 44 ± 2 kJ/mol
  CC([SiH3])CCN[SiH]=N   activation energy 338 ± 2 kJ/mol, ΔE 173 ± 2 kJ/mol
  C=N[Si@H](N)C[C@@H](C)[SiH3]   activation energy 448 ± 2 kJ/mol, ΔE 92 ± 2 kJ/mol